Computed barriers and reaction energies (gas phase, electronic energies; reactants and products apart; ±0.6 kcal/mol)

reactant: CC(=O)C(N)(N)/N=[CH:1]\[F:2]
product: CC(=O)C(N)(N)[N+]#[C-:1].[FH:2]
bonds: broken C1–F2, C1–H3; formed F2–H3
reaction energy: +17.1 kcal/mol
barrier: 49.7 kcal/mol

reactant: CN(O)C(=[CH2:1])[O:2][C:3](=O)[CH3:4]
product: CN(O)C([CH3:1])=[O:2].O=[C:3]=[CH2:4]
bonds: broken O2–C3, C4–H5; formed C1–H5
reaction energy: +8.8 kcal/mol
barrier: 52.5 kcal/mol

reactant: CC(=O)O[C:2](N(C)[OH:3])=[CH2:1]
product: CC(=O)O[C:2]1([CH3:1])N(C)[O:3]1
bonds: broken O3–H4; formed C1–H4, C2–O3
reaction energy: -3.1 kcal/mol
barrier: 60.1 kcal/mol

reactant: C=C(OC(C)=O)[N:1]([CH3:2])[OH:3]
product: C=C(OC(C)=O)[N:1]=[CH2:2].[OH2:3]
bonds: broken N1–O3, C2–H4; formed O3–H4
reaction energy: -23.3 kcal/mol
barrier: 65.0 kcal/mol

reactant: C/C(S)=C/O.C=[C:1]([OH:2])[O:3]CN
product: C/C(S)=C/O.C=[C:1]=[O:2].NC[OH:3]
bonds: broken C1–O3, O2–H4; formed O3–H4
reaction energy: +14.9 kcal/mol
barrier: 45.1 kcal/mol

reactant: C[C@H](O)/C=C/[C@H]([NH2:1])[SH:2]
product: C[C@H](O)/C=C/[C@H]([NH3+:1])[S-:2]
bonds: broken S2–H3; formed N1–H3
reaction energy: +21.7 kcal/mol
barrier: 34.1 kcal/mol

reactant: C[C@H](O)/C=C/[C@H:1]([NH2:2])[SH:3]
product: CC(O)/C=C/[CH:1]=[NH:2].[SH2:3]
bonds: broken C1–S3, N2–H4; formed S3–H4
reaction energy: +13.1 kcal/mol
barrier: 35.6 kcal/mol

reactant: C[C@H](O)/C=[CH:1]/[C@H:2](N)[SH:3]
product: CC(O)C=[CH2:1].N[CH:2]=[S:3]
bonds: broken C1–C2, S3–H4; formed C1–H4
reaction energy: +6.9 kcal/mol
barrier: 72.2 kcal/mol